Calculated start, saddle point and product (gas phase, electronic energies; ±0.03 eV)

NC/N=C1/S[C@@H]2O[C@H]12 → NC/N=C1/SC1C=O

Reactant (Å):
N -1.7 -1.2 0.1
C -0.9 -1.0 -1.1
N -0.6 0.4 -1.3
C 0.3 0.9 -0.5
S 0.9 2.5 -0.3
C 1.7 1.6 1.0
O 2.5 0.5 0.5
C 1.1 0.3 0.7
H -2.5 -0.6 0.1
H -2.0 -2.1 0.2
H -1.5 -1.2 -2.0
H -0.1 -1.6 -1.1
H 2.0 2.0 2.0
H 0.8 -0.5 1.3

Transition state (Å), 1.44 eV above it:
N -1.5 -1.0 0.3
C -1.1 -0.9 -1.1
N -0.7 0.4 -1.4
C 0.3 0.9 -0.6
S 1.1 2.4 -0.6
C 1.7 1.3 1.2
O 2.9 0.8 1.0
C 0.9 0.3 0.5
H -2.2 -0.4 0.5
H -1.8 -2.0 0.5
H -1.9 -1.2 -1.8
H -0.3 -1.7 -1.3
H 1.4 2.0 2.0
H 1.1 -0.8 0.7

Product (Å), at -0.86 eV:
N -0.7 -1.3 0.4
C -1.3 -0.9 -0.9
N -0.8 0.3 -1.5
C 0.2 0.8 -1.0
S 1.3 2.2 -1.3
C 1.1 1.2 1.3
O 1.7 0.7 2.3
C 1.3 0.8 -0.1
H -1.3 -1.2 1.2
H -0.3 -2.2 0.4
H -2.4 -0.7 -0.7
H -1.2 -1.7 -1.6
H 0.3 1.9 1.5
H 2.1 0.1 -0.2

Bond lengths, start to saddle to product (Å; atoms in order): S5–C6 1.82, 2.19, 2.83; O7–C8 1.45, 2.11, 2.38; S5–C8 2.43, 2.41, 1.87


CC1(C)CNC(N(O)F)S1 → CC1(C)CNC(N=O)S1.F (loss of hydrogen fluoride)

Reactant (Å):
C 0.8 0.0 1.6
C 0.1 0.9 0.5
C -0.1 2.3 1.0
C 0.9 0.8 -0.8
N 0.5 -0.4 -1.5
C -0.8 -0.9 -1.1
N -0.6 -2.3 -0.5
O -1.8 -2.8 -0.3
F 0.0 -3.0 -1.5
S -1.5 0.2 0.0
H 1.7 0.4 1.8
H 0.9 -1.0 1.2
H 0.1 0.0 2.5
H 0.9 2.8 1.2
H -0.5 2.9 0.2
H -0.6 2.4 1.9
H 0.6 1.7 -1.4
H 1.9 0.8 -0.7
H 1.2 -1.1 -1.5
H -1.5 -1.1 -2.0
H -2.3 -2.7 -1.1

Transition state (Å), 1.19 eV above it:
C 0.8 -0.0 1.6
C 0.1 0.9 0.5
C -0.0 2.3 1.1
C 0.8 0.8 -0.8
N 0.4 -0.4 -1.6
C -0.9 -0.8 -1.2
N -0.9 -1.9 -0.2
O -2.0 -2.6 -0.3
F -0.2 -3.1 -1.7
S -1.5 0.2 0.1
H 1.8 0.4 1.8
H 1.0 -1.0 1.2
H 0.3 -0.1 2.5
H 1.0 2.7 1.2
H -0.5 2.9 0.3
H -0.5 2.3 2.0
H 0.6 1.7 -1.4
H 1.9 0.8 -0.7
H 1.0 -1.2 -1.5
H -1.6 -1.0 -2.0
H -1.6 -3.1 -1.2

Product (Å), at -1.20 eV:
C 0.8 0.3 1.8
C 0.2 0.9 0.6
C -0.1 2.4 0.8
C 1.1 0.7 -0.6
N 0.9 -0.7 -1.1
C -0.4 -1.1 -1.0
N -0.5 -2.4 -0.3
O -1.3 -3.2 -0.7
F -3.0 -2.5 -2.8
S -1.3 0.1 0.1
H 1.7 0.8 2.1
H 1.0 -0.8 1.7
H 0.1 0.3 2.7
H 0.9 2.9 1.1
H -0.5 2.8 -0.1
H -0.8 2.5 1.7
H 0.8 1.4 -1.4
H 2.1 0.9 -0.4
H 1.5 -1.3 -0.5
H -1.0 -1.2 -2.0
H -2.5 -2.8 -2.1

Bond lengths, start to saddle to product (Å; atoms in order): N7–F9 1.46, 2.03, 3.51; O8–H21 0.97, 1.03, 1.80; F9–H21 2.40, 1.52, 0.93